Retro-[4+2] cycloaddition: 6 computed examples (gas phase, no zero-point energy; products apart; closed-shell steps only; from a machine-learned potential, ±0.7 kcal/mol)

reaction energy, barrier in kcal/mol
C[C@H]1N=CN(CN)[C@@H](N)S1>>C/C=N/C=N/CN.NC=S  +25.2  32.9
C1=CC2(CCC=N2)OCN1>>C=O.N=C/C=C1\CCC=N1  +25.1  39.8
CC[C@H]1C=NO[C@@](C)(O)O1>>CC(=O)O.CC/C=C/N=O  +17.9  39.9
CC1=CNNC(=S)O1>>CC(=O)C=N.N=C=S  -12.3  42.3
CC1NC=NC(=C=O)O1>>CC=O.N=CN=C=C=O  +44.9  58.8
CC1=CCCC(=S)C1(C)C[SiH3]>>C=C/C(C)=C(\C)C[SiH3].C=C=S  +46.2  72.6